Computed reactions, easiest found (gas phase, electronic energies; reactants and products apart; from a machine-learned potential)

reaction, barrier, reaction energy (eV)
C=C(N)C(F)(Br)Br -> N/C(CBr)=C(\F)Br | 1.95 ± 0.09 | -0.11 ± 0.02
C=C(N)C(F)(Br)Br -> N[C@@]1(Br)C[C@@]1(F)Br | 2.38 ± 0.09 | 0.46 ± 0.02
C=C(N)C(F)(Br)Br -> CC(=N)C(F)(Br)Br | 2.88 ± 0.02 | -0.16 ± 0.02
C=C(N)C(F)(Br)Br -> Br.C=C1NC1(F)Br | 2.94 ± 0.02 | 1.82 ± 0.02
C=C(N)C(F)(Br)Br -> [CH-]=C([NH3+])C(F)(Br)Br | 3.14 ± 0.02 | 2.81 ± 0.02
C=C(C)CN.Cl -> CC(C)(Cl)CN | 1.11 ± 0.02 | -0.96 ± 0.02
C=C(C)CN.Cl -> CC(CN)CCl | 1.82 ± 0.02 | -0.77 ± 0.02
C=C(C)CN.Cl -> C/C(=C/Cl)CN.[H][H] | 4.14 ± 0.02 | 0.79 ± 0.02